Lowest calculated barriers found (gas phase, electronic energies; products apart; closed-shell steps only)

Start: N[C@H]1C=C[C@@H]([C@@H]2CO2)C=C1
→ NC1C=CC(=CCO)C=C1: reaction energy -18.6 ± 0.7 kcal/mol, activation energy 60.0 ± 0.7 kcal/mol
→ NC1=C[C@@H]2[C@H](C1)[C@@H]2[C@@H]1CO1: reaction energy 5.9 ± 0.7 kcal/mol, activation energy 62.8 ± 0.7 kcal/mol
→ C1=C[C@H]2N[C@H]2C[C@H]1[C@@H]1CO1: reaction energy 11.4 ± 0.7 kcal/mol, activation energy 79.7 ± 0.7 kcal/mol
→ C1=C[C@@H]2N[C@@H]2C[C@@H]1[C@@H]1CO1: reaction energy 13.9 ± 0.7 kcal/mol, activation energy 79.8 ± 0.7 kcal/mol
Start: CC(=O)N[C@H]1C=C[C@H](C#N)C=C1
→ C.N#C[C@H]1C=C[C@H](N=C=O)C=C1: reaction energy 16.9 ± 0.8 kcal/mol, activation energy 86.4 ± 0.8 kcal/mol
→ C=CC(C#N)/C=C\C=N\C(C)=O: reaction energy 26.7 ± 0.8 kcal/mol, activation energy 87.7 ± 2.2 kcal/mol
Start: CP(C)C1C=CCC=C1
→ CPC.c1ccccc1: reaction energy -6.1 ± 0.6 kcal/mol, activation energy 48.4 ± 0.7 kcal/mol
→ CP(C)C1=C[C@@H]2C[C@@H]2C1: reaction energy 10.4 ± 0.6 kcal/mol, activation energy 64.8 ± 0.6 kcal/mol
→ CP(C)[C@@H]1[C@@H]2C=CC[C@@H]21: reaction energy 12.8 ± 0.6 kcal/mol, activation energy 66.2 ± 0.6 kcal/mol
→ C#C.C=C/C=C\P(C)C: reaction energy 60.5 ± 0.6 kcal/mol, activation energy 92.7 ± 0.6 kcal/mol
Start: CC(=O)NC1C=CCC=C1
→ C/C(O)=N\C1C=CCC=C1: reaction energy 14.9 ± 0.7 kcal/mol, activation energy 46.2 ± 0.7 kcal/mol
→ C=C(O)NC1C=CCC=C1: reaction energy 25.1 ± 0.7 kcal/mol, activation energy 66.6 ± 0.7 kcal/mol
→ CC(=O)NC1=C[C@@H]2C[C@@H]2C1: reaction energy 9.0 ± 0.7 kcal/mol, activation energy 68.1 ± 0.7 kcal/mol
→ C[C@@H]1N[C@H]2C=CC=C[C@H]2O1: reaction energy 18.3 ± 0.7 kcal/mol, activation energy 75.7 ± 0.8 kcal/mol
→ CC1=N[C@@H]2C=CCC[C@@H]2O1: reaction energy 0.5 ± 0.7 kcal/mol, activation energy 79.6 ± 0.7 kcal/mol
→ C=CC/C=C\C=N\C(C)=O: reaction energy 26.7 ± 0.7 kcal/mol, activation energy 81.2 ± 2.1 kcal/mol
→ C.O=C=NC1C=CCC=C1: reaction energy 16.4 ± 0.7 kcal/mol, activation energy 86.5 ± 0.7 kcal/mol
Start: C1=CC(C2CCC2)C=CC1
→ C1=CCC1.C1=CCCC=C1: reaction energy 29.5 ± 0.4 kcal/mol, activation energy 61.4 ± 0.4 kcal/mol
→ C1=C(C2CCC2)C[C@@H]2C[C@H]12: reaction energy 9.7 ± 0.4 kcal/mol, activation energy 65.8 ± 0.4 kcal/mol
→ C1=C[C@@H]2[C@H](C1)[C@@H]2C1CCC1: reaction energy 12.2 ± 0.4 kcal/mol, activation energy 66.2 ± 0.4 kcal/mol
→ C1=C[C@@H]2[C@H](C1)[C@H]2C1CCC1: reaction energy 11.1 ± 0.4 kcal/mol, activation energy 67.2 ± 0.4 kcal/mol
→ C=C.C=CC1C=CCC=C1: reaction energy 23.1 ± 0.4 kcal/mol, activation energy 68.6 ± 2.0 kcal/mol
→ C=CCCC1C=CCC=C1: reaction energy -2.9 ± 0.4 kcal/mol, activation energy 77.6 ± 2.0 kcal/mol
→ C1=C[C@@H]2C[C@H](C1)[C@H]1CC[C@H]12: reaction energy -14.6 ± 0.4 kcal/mol, activation energy 107.2 ± 0.4 kcal/mol
Start: CO[C@H]1C=C[C@H](C2CC2)C=C1
→ C1=CCC(C2CC2)C=C1.C=O: reaction energy 9.7 ± 0.5 kcal/mol, activation energy 46.0 ± 0.5 kcal/mol
→ CO[C@@H]1[C@H]2C=C(C3CC3)C[C@H]21: reaction energy 9.3 ± 0.4 kcal/mol, activation energy 65.2 ± 0.5 kcal/mol
→ C=C(C)[C@H]1C=C[C@H](OC)C=C1: reaction energy -7.3 ± 0.4 kcal/mol, activation energy 72.1 ± 2.1 kcal/mol
Start: O=[N+]([O-])C1C=CCC=C1
→ O=NOC1C=CC=CC1: reaction energy 1.2 ± 0.6 kcal/mol, activation energy 35.9 ± 0.6 kcal/mol
→ O=NO.c1ccccc1: reaction energy -17.1 ± 0.7 kcal/mol, activation energy 38.6 ± 0.8 kcal/mol
→ O=NOC1C=CCC=C1: reaction energy 1.7 ± 0.6 kcal/mol, activation energy 49.9 ± 0.6 kcal/mol
→ [O-][N+](O)=C1C=CCC=C1: reaction energy 1.2 ± 0.6 kcal/mol, activation energy 62.0 ± 0.7 kcal/mol
Start: CC(C)[C@H]1C=C[C@H](OC(F)(F)F)C=C1
→ CC(C)C1=C[C@@H]2[C@H](C1)[C@H]2OC(F)(F)F: reaction energy 10.2 ± 1.0 kcal/mol, activation energy 64.8 ± 1.0 kcal/mol